Calculated reactions, lowest barriers found (electronic energies, gas phase; products apart; from a machine-learned potential)

Reactions of C[C@H]1C=CO[C@@]1(N)C#N
- CC(CC=O)C(=N)C#N: barrier 42 ± 1 kcal/mol; energy change -1 ± 1 kcal/mol
- CC1C=COC1=N.[C-]#[NH+]: barrier 45 ± 1 kcal/mol; energy change +29 ± 1 kcal/mol
- C[C@H]1[C@H](C=O)[C@]1(N)C#N: barrier 51 ± 2 kcal/mol; energy change +8 ± 1 kcal/mol  ([1,3] shift of a group)
- C=C/C=C\OC(N)=C=N: barrier 69 ± 1 kcal/mol; energy change +51 ± 1 kcal/mol
- Cc1ccoc1C#N.N: barrier 70 ± 1 kcal/mol; energy change -1 ± 1 kcal/mol  (loss of ammonia)


Reactions of CC1=NC(=S)SC([SiH3])C1
- C=C(C)N=C=S.[SiH3]C=S: barrier 45 ± 1 kcal/mol; energy change +33 ± 1 kcal/mol  (retro-[4+2] cycloaddition)
- C=C(CC([SiH3])S)N=C=S: barrier 50 ± 2 kcal/mol; energy change +10 ± 1 kcal/mol
- C[C@H]1C[C@@H]2[SiH2]SC(=N1)S2: barrier 56 ± 1 kcal/mol; energy change -2 ± 1 kcal/mol
- CC(CC([SiH3])=S)N=C=S: barrier 58 ± 1 kcal/mol; energy change +8 ± 1 kcal/mol
- C[C@]12C[C@@H]([SiH3])SC(=N1)S2: barrier 60 ± 1 kcal/mol; energy change +51 ± 1 kcal/mol  (ring closure (ring of 4))
- C=C1CC([SiH3])SC(=S)N1: barrier 62 ± 1 kcal/mol; energy change -5 ± 1 kcal/mol  ([1,3] hydrogen shift)
- CC(/C=C/[SiH3])=N/C(=S)S: barrier 65 ± 1 kcal/mol; energy change +14 ± 1 kcal/mol


Reactions of CC#CC#CC1CN1C
- C=NCC=C=CC#CC: barrier 38 ± 1 kcal/mol; energy change -9 ± 1 kcal/mol
- CC#C[C-]=C=C1C[NH+]1C: barrier 59 ± 1 kcal/mol; energy change +41 ± 1 kcal/mol  ([1,2] hydrogen shift)


Reactions of CN1C(=S)P1CCO
- CN=P(=C=S)CCO: barrier 42 ± 1 kcal/mol; energy change +30 ± 1 kcal/mol  (ring opening)
- C=O.CN1C(=S)P1C: barrier 92 ± 1 kcal/mol; energy change +20 ± 1 kcal/mol  (loss of formaldehyde)